Calculated relative energies of isomers, kJ/mol (gas phase, electronic energies; best shapes found; ±3 kJ/mol)

COP(=O)(O)OCB(O)O < COP1(O)(O)OCB(O)O1 < COP1(O)(OB(O)O)CO1 < COP1(O)(O)OC1B(O)O < OB(O)COP1(O)(O)CO1
0, 53, 96, 197, 223

---

COP(=O)(O)OCc1cccs1 < COP1(=O)OCC2(CC=CS2)O1 < C=C1SC=CC1OP(=O)(O)OC < COP12(O)OCC13C=CC(O2)S3 < CO[P+]1(O)OC/C(=C/C=C\[S-])O1
0, 59, 76, 261, 333